Computed reactions, easiest found (gas phase, no zero-point energy; relative to separate molecules; machine-learned potential, ±3 kJ/mol)

Start: C1O[Si]12CS2.C=CONF

| product | reaction energy (kJ/mol) | barrier (kJ/mol) | kind |
|---|---|---|---|
| C=CONCO[Si]1(F)CS1 | -538 | 47 |  |
| FNO[C@@H]1CO[Si@@]2(CS2)C1 | -285 | 105 |  |
| C=CCO[Si]1(ONF)CS1 | -313 | 149 |  |